Easiest reactions found, calculated (electronic energies, gas phase; reactants and products apart; closed-shell steps only; machine-learned potential, ±0.6 kcal/mol)

**C1CNSC1.COC1C[SiH2]1**
- C1CN[SiH2]SC1.C=COC: Ea = 17.1 kcal/mol, reaction energy -63.0 kcal/mol
- COCC[SiH2]N1CCCS1: Ea = 17.5 kcal/mol, reaction energy -56.0 kcal/mol
- C=C[SiH2]N1CCCS1.CO: Ea = 18.5 kcal/mol, reaction energy -36.5 kcal/mol
- CO[C@@H]1C[Si@H]1N1CCCS1.[H][H]: Ea = 44.1 kcal/mol, reaction energy -5.2 kcal/mol
- CCCSN[Si@@H]1C[C@@H]1OC: Ea = 74.2 kcal/mol, reaction energy -34.9 kcal/mol
**C=CC[C@@H](NO)[C@H]1CCP1O**
- C=CCC(=N)C1CCP1O.O: Ea = 60.4 kcal/mol, reaction energy -31.2 kcal/mol  (loss of water)
- C=CC.O/N=C\C1CCP1O: Ea = 95.3 kcal/mol, reaction energy 10.1 kcal/mol  (loss of propene)
**CC(=N)C(O)C=O**
- CC#N.O/C=C/O: Ea = 41.5 kcal/mol, reaction energy 20.3 kcal/mol
- CC#N.O/C=C\O: Ea = 52.2 kcal/mol, reaction energy 15.4 kcal/mol
- C/C(N)=C(\O)C=O: Ea = 58.3 kcal/mol, reaction energy -3.7 kcal/mol  ([1,3] hydrogen shift)
- C/C(N)=C/O.[C-]#[O+]: Ea = 60.3 kcal/mol, reaction energy 4.2 kcal/mol  (loss of carbon monoxide)
- C=C1N[C@@H](O)[C@@H]1O: Ea = 61.0 kcal/mol, reaction energy 19.2 kcal/mol
- CC(=N)/C(O)=C\O: Ea = 65.8 kcal/mol, reaction energy 1.4 kcal/mol  ([1,3] hydrogen shift)
- C=C=N.O/C=C\O: Ea = 69.7 kcal/mol, reaction energy 43.3 kcal/mol
- CC(=N)C=O.[C-]#[O+].[H][H]: Ea = 72.2 kcal/mol, reaction energy 28.7 kcal/mol
- C=O.CC(=N)C=O: Ea = 108.7 kcal/mol, reaction energy 23.5 kcal/mol  (loss of formaldehyde)
**C=NN[C@@H](C)B[C@@H](C)C#N**
- C=[NH+]N/C(C)=[BH-]/C(C)C#N: Ea = 45.2 kcal/mol, reaction energy 29.0 kcal/mol  ([1,3] hydrogen shift)
**CC1=CCNC(C)O1**
- C=CC(C)=O.CC=N: Ea = 36.4 kcal/mol, reaction energy 21.9 kcal/mol  (retro-[4+2] cycloaddition)
- C=CNCCC(C)=O: Ea = 46.2 kcal/mol, reaction energy 4.7 kcal/mol
- C/C=N/CCC(C)=O: Ea = 50.1 kcal/mol, reaction energy 0.6 kcal/mol
- C/C=N\CCC(C)=O: Ea = 52.1 kcal/mol, reaction energy 3.7 kcal/mol
- C=CC(C)OC(C)=N: Ea = 82.7 kcal/mol, reaction energy 6.3 kcal/mol
- C=C=CCNC(C)O: Ea = 90.2 kcal/mol, reaction energy 33.0 kcal/mol
**CC(=O)B1NC1C**
- CC1N[B-]1(C)C#[O+]: Ea = 28.9 kcal/mol, reaction energy -8.2 kcal/mol  ([1,2] shift of a group)
- CC(=O)[BH-]1[NH+]=C1C: Ea = 46.8 kcal/mol, reaction energy 6.3 kcal/mol  ([1,2] hydrogen shift)
- CC(=O)[B-]1(C)C=[NH+]1: Ea = 54.6 kcal/mol, reaction energy 6.3 kcal/mol  ([1,2] shift of a group)
- C=C(O)B1NC1C: Ea = 64.3 kcal/mol, reaction energy 4.2 kcal/mol  ([1,3] hydrogen shift)
**C[C@@H](O)N1CN[C@@]1(N)F**
- C=N/C(N)=N/C(C)O.F: Ea = 53.6 kcal/mol, reaction energy 1.1 kcal/mol  (loss of hydrogen fluoride)
- CC(O)NCNC(=N)F: Ea = 55.7 kcal/mol, reaction energy -12.9 kcal/mol
- C=NC(C)O.N=C(N)F: Ea = 55.9 kcal/mol, reaction energy 6.3 kcal/mol  (retro-[2+2] cycloaddition)
**C#C[C@@](C)(N)CO[C@H](C)F**
- C#CC(C)(N)COC=C.F: Ea = 53.4 kcal/mol, reaction energy 19.8 kcal/mol  (loss of hydrogen fluoride)
- C#CC(=C)COC(C)F.N: Ea = 80.9 kcal/mol, reaction energy 15.8 kcal/mol  (loss of ammonia)
- C#CC(C)=N.COC(C)F: Ea = 106.9 kcal/mol, reaction energy 17.7 kcal/mol